Substituent effects on [R]CCN=[N+]=[N-], calculated (gas phase, no zero-point energy; lowest routes found; machine-learned potential)

R = aminomethyl: [N-]=[N+]=NCCCN → C=CCN.[N-]=[N+]=N

barrier, kcal/mol
[N-]=[N+]=NCCC1CC1 → C=CC1CC1.[N-]=[N+]=N: 45.1 ± 0.6
[N-]=[N+]=NCC[N+](=O)[O-] → C=C[N+](=O)[O-].[N-]=[N+]=N: 48.0 ± 0.6
COCCCN=[N+]=[N-] → C=CCOC.[N-]=[N+]=N: 45.8 ± 0.6
Cc1ccc(CCN=[N+]=[N-])cc1 → C=Cc1ccc(C)cc1.[N-]=[N+]=N: 46.3 ± 0.9
[N-]=[N+]=NCCc1ccc(F)cc1 → C=Cc1ccc(F)cc1.[N-]=[N+]=N: 45.7 ± 0.8
[N-]=[N+]=NCCS → C=CS.[N-]=[N+]=N: 47.5 ± 0.4
[N-]=[N+]=NCCC(N)=O → C=CC(N)=O.[N-]=[N+]=N: 44.6 ± 0.6
CC(C)CCN=[N+]=[N-] → C=CC(C)C.[N-]=[N+]=N: 44.2 ± 0.6
[N-]=[N+]=NCCCN → C=CCN.[N-]=[N+]=N: 45.0 ± 0.5
[N-]=[N+]=NCCC1CCC1 → C=CC1CCC1.[N-]=[N+]=N: 46.1 ± 0.7
CP(C)CCN=[N+]=[N-] → C=CP(C)C.[N-]=[N+]=N: 45.3 ± 0.6
[N-]=[N+]=NCCBr → C=CBr.[N-]=[N+]=N: 49.0 ± 0.4
N#CCCCN=[N+]=[N-] → C=CCC#N.[N-]=[N+]=N: 48.1 ± 0.6
C=C(C)CCN=[N+]=[N-] → C=CC(=C)C.[N-]=[N+]=N: 44.7 ± 0.6
C[Si](C)(C)CCN=[N+]=[N-] → C=C[Si](C)(C)C.[N-]=[N+]=N: 40.6 ± 0.6
CC(C)(C)CCN=[N+]=[N-] → C=CC(C)(C)C.[N-]=[N+]=N: 43.4 ± 0.6
[N-]=[N+]=NCCB(O)O → C=CB(O)O.[N-]=[N+]=N: 43.3 ± 0.6
C#CCCCN=[N+]=[N-] → C#CCC=C.[N-]=[N+]=N: 47.1 ± 0.6
[N-]=[N+]=NCCc1ccc(C(F)(F)F)cc1 → C=Cc1ccc(C(F)(F)F)cc1.[N-]=[N+]=N: 46.7 ± 1.1
COc1ccc(CCN=[N+]=[N-])cc1 → C=Cc1ccc(OC)cc1.[N-]=[N+]=N: 46.1 ± 0.9
C=CCCCN=[N+]=[N-] → C=CCC=C.[N-]=[N+]=N: 45.5 ± 0.6
[N-]=[N+]=NCCCCl → C=CCCl.[N-]=[N+]=N: 47.0 ± 0.5
[N-]=[N+]=NCC[SiH3] → C=C[SiH3].[N-]=[N+]=N: 42.7 ± 0.4
[N-]=[N+]=NCCCc1ccccc1 → C=CCc1ccccc1.[N-]=[N+]=N: 46.3 ± 0.9
CCCCN=[N+]=[N-] → C=CCC.[N-]=[N+]=N: 45.0 ± 0.5
CSCCN=[N+]=[N-] → C=CSC.[N-]=[N+]=N: 44.8 ± 0.5
[N-]=[N+]=NCCCCO → C=CCCO.[N-]=[N+]=N: 45.5 ± 0.6
[N-]=[N+]=NCCC(F)F → C=CC(F)F.[N-]=[N+]=N: 48.1 ± 0.6
CC(=O)CCCN=[N+]=[N-] → C=CCC(C)=O.[N-]=[N+]=N: 45.6 ± 0.7